Calculated reactions, lowest barriers found (electronic energies, gas phase; reactants and products apart; closed-shell steps only; machine-learned potential)

reactant: COC(C)(SCS)C(C)=O
product: CO[C@]1(C)SCS[C@]1(C)O
reaction energy: -43 ± 3 kJ/mol
barrier: 179 ± 3 kJ/mol

reactant: COC(C)(SCS)C(C)=O
product: CO/C(C)=C(\C)O.S=CS
reaction energy: 118 ± 3 kJ/mol
barrier: 183 ± 3 kJ/mol

reactant: COC(C)(SCS)C(C)=O
product: CO/C(C)=C(/C)O.S=CS
reaction energy: 102 ± 3 kJ/mol
barrier: 186 ± 3 kJ/mol

reactant: COC(C)(SCS)C(C)=O
product: C=S.COC(C)(S)C(C)=O
reaction energy: 104 ± 3 kJ/mol
barrier: 196 ± 3 kJ/mol

reactant: COC(C)(SCS)C(C)=O
product: C/C(O)=C(\C)SCS.C=O
reaction energy: 73 ± 3 kJ/mol
barrier: 249 ± 3 kJ/mol

reactant: COC(C)(SCS)C(C)=O
product: C=C(O)C(C)(OC)SCS
reaction energy: 49 ± 3 kJ/mol
barrier: 301 ± 3 kJ/mol


reactant: CC(=S)OCO.ClC1N=C[C]O1
product: CC(=S)OCO[C@H]1C=N[C@@H](Cl)O1
reaction energy: -248 ± 4 kJ/mol
barrier: 38 ± 4 kJ/mol


reactant: C=CCC1=NNCC1
product: C=CCC1=CC[NH2+][N-]1
reaction energy: 164 ± 2 kJ/mol
barrier: 251 ± 2 kJ/mol

reactant: C=CCC1=NNCC1
product: C[C@H]1C[C@]12CCN=N2
reaction energy: 30 ± 2 kJ/mol
barrier: 268 ± 2 kJ/mol

reactant: C=CCC1=NNCC1
product: C[C@H]1C[C@@]12CCN=N2
reaction energy: 28 ± 2 kJ/mol
barrier: 285 ± 2 kJ/mol

reactant: C=CCC1=NNCC1
product: C1=C2CCCN2NC1
reaction energy: 11 ± 2 kJ/mol
barrier: 288 ± 9 kJ/mol


reactant: O=COC(=S)CCCCl
product: O=CSC(=O)CCCCl
reaction energy: -24 ± 3 kJ/mol
barrier: 74 ± 3 kJ/mol

reactant: O=COC(=S)CCCCl
product: O=CO.S=C=CCCCl
reaction energy: 87 ± 3 kJ/mol
barrier: 181 ± 3 kJ/mol

reactant: O=COC(=S)CCCCl
product: O=C=O.S=CCCCCl
reaction energy: -58 ± 3 kJ/mol
barrier: 247 ± 3 kJ/mol

reactant: O=COC(=S)CCCCl
product: C=C(S)OC=O.C=CCl
reaction energy: 152 ± 3 kJ/mol
barrier: 253 ± 3 kJ/mol

reactant: O=COC(=S)CCCCl
product: C=CCC(=S)OC=O.Cl
reaction energy: 93 ± 3 kJ/mol
barrier: 281 ± 3 kJ/mol


reactant: CCSN(C)CC(=O)O
product: CC=S.CNCC(=O)O
reaction energy: 52 ± 3 kJ/mol
barrier: 234 ± 3 kJ/mol

reactant: CCSN(C)CC(=O)O
product: CC[SH+]N(C)/C=C(\[O-])O
reaction energy: 245 ± 3 kJ/mol
barrier: 270 ± 3 kJ/mol

reactant: CCSN(C)CC(=O)O
product: CCSN(C)C=C(O)O
reaction energy: 106 ± 3 kJ/mol
barrier: 313 ± 3 kJ/mol

reactant: CCSN(C)CC(=O)O
product: CCSN(C)C.O=C=O
reaction energy: -20 ± 3 kJ/mol
barrier: 337 ± 3 kJ/mol

reactant: CCSN(C)CC(=O)O
product: CC1SN(C)CC1=O.O
reaction energy: 65 ± 3 kJ/mol
barrier: 340 ± 3 kJ/mol


reactant: NN=C=C=C(N)S
product: NNC#CC(N)=S
reaction energy: -42 ± 2 kJ/mol
barrier: 110 ± 2 kJ/mol

reactant: NN=C=C=C(N)S
product: NN=C=CC(N)=S
reaction energy: -113 ± 2 kJ/mol
barrier: 115 ± 2 kJ/mol

reactant: NN=C=C=C(N)S
product: NN=C=C=C([NH3+])[S-]
reaction energy: 78 ± 2 kJ/mol
barrier: 138 ± 2 kJ/mol

reactant: NN=C=C=C(N)S
product: N=C(S)C=C=NN
reaction energy: -64 ± 2 kJ/mol
barrier: 183 ± 2 kJ/mol

reactant: NN=C=C=C(N)S
product: N=C(S)C#CNN
reaction energy: 8 ± 2 kJ/mol
barrier: 187 ± 2 kJ/mol


reactant: CCC(=O)C1(Br)CC1=C=S
product: C=C1C(=S)C1(Br)C(=O)CC
reaction energy: 34 ± 3 kJ/mol
barrier: 151 ± 9 kJ/mol

reactant: CCC(=O)C1(Br)CC1=C=S
product: CC/C(O)=C(\Br)C=C=C=S
reaction energy: -20 ± 3 kJ/mol
barrier: 230 ± 9 kJ/mol


reactant: CPOCCCN
product: C=CCN.CPO
reaction energy: 60 ± 2 kJ/mol
barrier: 287 ± 2 kJ/mol

reactant: CPOCCCN
product: C=CCOPC.N
reaction energy: 65 ± 2 kJ/mol
barrier: 303 ± 2 kJ/mol

reactant: CPOCCCN
product: CP.NCCC=O
reaction energy: 85 ± 2 kJ/mol
barrier: 327 ± 2 kJ/mol